Computed activation energies (gas phase, electronic energies; closed-shell steps only; from a machine-learned potential)

**C=C(C)C(C)(F)/C(=C/C)OC**

| product | barrier (kJ/mol) | kind |
|---|---|---|
| C#CC.CC/C(OC)=C(\C)F | 306 ± 3 |  |
| C=C(C)C(C)(F)/C=C/C.C=O | 431 ± 3 | loss of formaldehyde |
| C.C#CC(C)(F)/C(=C/C)OC | 487 ± 3 | loss of methane |

---

**C[SiH2]C(Cl)(Cl)C(C)C**

| product | barrier (kJ/mol) | kind |
|---|---|---|
| CC(C)[C@@H](Cl)[Si@@H](C)Cl | 178 ± 2 |  |
| CC(C)C(C)(Cl)[SiH2]Cl | 202 ± 2 |  |
| C[SiH2]C(Cl)=C(C)C.Cl | 208 ± 2 | loss of hydrogen chloride |
| C/[SiH]=C(\Cl)C(C)C.Cl | 275 ± 9 | loss of hydrogen chloride |
| C[C@@H]1C[Si@H](C)C1(Cl)Cl.[H][H] | 338 ± 2 | loss of hydrogen |
| C.CC1C[SiH2]C1(Cl)Cl | 374 ± 2 | loss of methane |
| C=[SiH2].CC(C)C(Cl)Cl | 416 ± 2 |  |

---

**CCC(N)(OC)ON(C)Cl**

| product | barrier (kJ/mol) | kind |
|---|---|---|
| CCC(=N)ON(C)Cl.CO | 231 ± 3 | loss of methanol |
| CCC(N)(OC)OCNCl | 346 ± 3 |  |